Computed reactions, easiest found (gas phase, electronic energies; products apart; closed-shell steps only)

CC(=O)[C@H]1CC[C@H](C(F)F)C1
* CC(=O)C1CC/C(=C/F)C1.F, barrier 70 ± 1 kcal/mol   ΔE +21 ± 1 kcal/mol
* CC(=O)C1CC/C(=C\F)C1.F, barrier 70 ± 1 kcal/mol   ΔE +21 ± 1 kcal/mol
* CC=O.FC(F)C1CC=CC1, barrier 78 ± 1 kcal/mol   ΔE +28 ± 1 kcal/mol
* C=C=O.FC(F)C1CCCC1, barrier 93 ± 1 kcal/mol   ΔE +29 ± 1 kcal/mol

---

CC(N)=C=C1CC=CC1
* CC#CC1=CC=CC1.N, barrier 58 ± 1 kcal/mol   ΔE +8 ± 1 kcal/mol
* C/C=C\CC#CC(C)=N, barrier 74 ± 1 kcal/mol   ΔE +12 ± 1 kcal/mol
* C.NC#CC1=CC=CC1, barrier 92 ± 1 kcal/mol   ΔE +17 ± 1 kcal/mol
* C.N=C=C=C1CC=CC1, barrier 113 ± 1 kcal/mol   ΔE +24 ± 1 kcal/mol

---

ClCC1CCCC1
* C=C1CCCC1.Cl, barrier 60 ± 1 kcal/mol   ΔE +17 ± 1 kcal/mol
* CC1(Cl)CCCC1, barrier 65 ± 1 kcal/mol   ΔE -5 ± 1 kcal/mol
* C1C[C@H]2C[C@H]2C1.Cl, barrier 68 ± 1 kcal/mol   ΔE +23 ± 1 kcal/mol
* C1C[C@@H]2C[C@H]1C2.Cl, barrier 83 ± 1 kcal/mol   ΔE +28 ± 1 kcal/mol
* C=CCCCCCl, barrier 94 ± 2 kcal/mol   ΔE +16 ± 1 kcal/mol
* ClC=C1CCCC1.[H][H], barrier 118 ± 1 kcal/mol   ΔE +34 ± 1 kcal/mol